Partners for C#CCc1ccc[nH]1: lowest computed barriers found (gas phase, electronic energies; relative to separate molecules; ±0.8 kcal/mol)

- formonitrile oxide → c1c[nH]c(Cc2cnoc2)c1 (barrier 13.1 kcal/mol, reaction energy -78.6 kcal/mol)
- hydrogen bromide → C#CCC1(Br)CC=CN1 (barrier 13.9 kcal/mol, reaction energy 0.0 kcal/mol)
- dimethylborane → C#CCC1=CC(B(C)C)CN1 (barrier 16.2 kcal/mol, reaction energy -9.5 kcal/mol)
- hydrogen chloride → C#CCC1(Cl)C=CCN1 (barrier 17.2 kcal/mol, reaction energy 5.1 kcal/mol)
- methyl vinyl ether → COCCC=C=Cc1ccc[nH]1 (barrier 35.3 kcal/mol, reaction energy -27.8 kcal/mol)
- formic acid → C#C/C=C1\NC=CC1C(O)O (barrier 39.8 kcal/mol, reaction energy 11.1 kcal/mol)